Isomers by computed energy, kcal/mol (electronic energies, gas phase; best shapes found)

isomer,energy
C/C=C/c1ccc(CCl)cc1,0.0
C=CCc1ccc(CCl)cc1,4.5 ± 0.8
ClCc1ccc(C2CC2)cc1,9.3 ± 0.8
C=C/C=C1/C=CC(CCl)=CC1,28.3 ± 0.8
C=C/C=C1\C=CC(CCl)=CC1,29.6 ± 0.8
C=C[C@H]1[C@H]2C=CC(CCl)=C[C@@H]12,38.8 ± 0.8

---

isomer,energy
CC1=C(C#N)N=PC(C)O1,0.0
C=C1OC(C)PN=C1C#N,7.6 ± 0.7
C=C1OC(C)P=[NH+][C-]1C#N,14.3 ± 0.8
C=C1O[C@H](C)P=N[C@H]1C#N,17.3 ± 0.7

---

isomer,energy
C=C/C=N/C(=O)COC(C)=O,0.0
C=C=CNC(=O)COC(C)=O,9.7 ± 0.8
C=C/C=N/C(O)=C\OC(C)=O,17.2 ± 0.8
C=C/C=N/C1(O)COC(=C)O1,26.3 ± 0.8
C=C/C=N/C(=O)COC(=C)O,27.7 ± 0.8
C=CC/N=C1/OC1OC(C)=O,39.4 ± 0.8

---

isomer,energy
CC1=CCC(O)(C=N)C1,0.0
C[C@H]1C=C(C=N)O[C@H]1C,5.5 ± 0.6
C=CC(C)CC(=O)C=N,12.0 ± 0.6
CC1CCOC(=C=N)C1,23.2 ± 0.6
C=C[C@H](C)C[C@]1(O)C=N1,43.2 ± 0.6

---

isomer,energy
CN(C)/C=N/C(=O)CN,0.0
C/N=C/N(C)C(=O)CN,0.3 ± 0.6
CN(C)C/N=C(/[O-])C=[NH2+],44.5 ± 0.6

---

isomer,energy
NN/C(C=O)=C\O,0.0
N/N=C(\C=O)CO,1.6 ± 0.5
N=N/C(=C\O)CO,9.9 ± 0.5
N/N=C1/COC1O,19.1 ± 0.5
NNC1=COC1O,34.8 ± 0.5

---

isomer,energy
CCSC(=O)S,0.0
CCOC(=S)S,13.2 ± 0.4
SC1(S)CCO1,33.6 ± 0.4

---

isomer,energy
CC(=O)/C=N/C(=O)CS,0.0
CC(=O)/C=N/C(O)=C\S,10.6 ± 0.6
CC(=O)/C=N/C1(O)CS1,12.7 ± 0.6
CC(=O)/C=[NH+]/C(=O)C[S-],23.9 ± 0.7
CC(O)=C=NC(=O)CS,25.5 ± 0.6
O=C1CC1/N=C(\O)CS,31.6 ± 0.6

---

isomer,energy
CC(=O)/C=N/C(=O)CC(C)=O,0.0
CC(=O)/C=N/C(=O)CCC=O,3.2 ± 0.8
CC(=O)/C=N/C(=O)CC1CO1,28.6 ± 0.8
CC(=O)/C=N/C(O)=C\C1CO1,38.8 ± 0.8
O=C(C[C@H]1CO1)N[C@H]1CC1=O,47.9 ± 0.8

---

isomer,energy
C=CC1=CCC1=O,0.0
C=CCC=C=C=O,18.9 ± 0.3
O=C1CC2CC=C12,33.7 ± 0.3
OC1=C2C=CC2C1,54.1 ± 0.3
OC1=CC2CC=C12,56.0 ± 0.3